Calculated start, saddle point and product (gas phase, no zero-point energy; ±0.8 kcal/mol)

CC[SiH2]C(C)(C#N)N(C)C=O → C=NC=O.CC[SiH2]C(C)=C=N

25
reactant, positions in Å
C -2.485 -0.338 2.657
C -1.587 0.389 1.648
Si -0.814 -0.829 0.465
C 0.254 -0.062 -0.972
C -0.203 1.383 -1.231
C -0.015 -0.874 -2.162
N -0.226 -1.499 -3.113
N 1.700 -0.102 -0.724
C 2.629 -0.083 -1.840
C 2.129 0.041 0.543
O 1.379 0.132 1.503
H -3.013 0.369 3.294
H -3.232 -0.955 2.158
H -1.896 -0.990 3.303
H -2.189 1.090 1.063
H -0.819 0.962 2.161
H -0.117 -1.974 1.074
H -1.948 -1.387 -0.315
H -0.018 1.980 -0.340
H -1.267 1.413 -1.460
H 0.338 1.816 -2.072
H 3.641 -0.006 -1.447
H 2.440 0.772 -2.487
H 2.542 -0.994 -2.429
H 3.220 0.063 0.640

25
transition state, 73 kcal/mol above the reactant
C -2.383 -0.479 2.802
C -1.604 0.307 1.742
Si -0.899 -0.826 0.441
C -0.207 0.092 -1.075
C -0.611 1.529 -1.295
C 0.097 -0.691 -2.133
N 0.762 -1.310 -2.916
N 2.042 0.440 -0.934
C 2.809 -0.200 -1.821
C 2.240 0.323 0.415
O 1.376 0.365 1.269
H -2.820 0.188 3.544
H -3.194 -1.054 2.355
H -1.734 -1.178 3.329
H -2.273 1.017 1.246
H -0.803 0.884 2.199
H 0.054 -1.838 0.924
H -2.056 -1.575 -0.120
H -0.280 2.120 -0.443
H -1.697 1.613 -1.363
H -0.167 1.936 -2.201
H 3.477 -0.995 -1.488
H 3.118 0.360 -2.698
H 1.893 -1.005 -2.557
H 3.303 0.296 0.698

25
product, 44 kcal/mol relative to the reactant
C -1.959 -1.079 2.651
C -1.341 -0.327 1.469
Si -1.299 -1.351 -0.089
C -0.493 -0.415 -1.481
C -0.864 1.028 -1.763
C 0.391 -1.050 -2.210
N 1.123 -1.703 -2.953
N 2.490 2.089 -0.266
C 2.480 0.982 -0.887
C 2.529 2.052 1.137
O 1.696 1.517 1.824
H -2.002 -0.453 3.540
H -2.975 -1.409 2.429
H -1.375 -1.966 2.899
H -1.915 0.580 1.260
H -0.330 0.006 1.712
H -0.556 -2.615 0.110
H -2.691 -1.683 -0.474
H -0.607 1.665 -0.916
H -1.937 1.118 -1.932
H -0.350 1.411 -2.643
H 2.551 0.021 -0.378
H 2.401 0.985 -1.968
H 2.109 -1.706 -2.708
H 3.367 2.623 1.554

Changing bonds at start, saddle and product (Å; atoms numbered as listed): C4–N8 1.47, 2.28, 4.08; C9–H24 1.09, 1.43, 3.27; N7–H24 2.90, 1.23, 1.02